[1,3] hydrogen shift: 10 computed examples (gas phase, no zero-point energy; closed-shell steps only; ±2 kJ/mol)

(reaction energy; kJ/mol)
C=CCCC(=O)SCCF>>C=CC/C=C(/O)SCCF  86
CSC(=O)CC(N)=O>>CSC(=O)/C=C(\N)O  45
O=CCC(=O)SCc1cccs1>>O=C(/C=C/O)SCc1cccs1  8
CC(=O)SCCC#N>>C=C(O)SCCC#N  91
C#CCC(=O)SCS(C)(=O)=O>>C#CCC(=O)SCS(=C)(=O)O  192
Cc1cp(C)cc1O>>CC1=CP(C)CC1=O  -37
CSCC(=O)SC>>CS/C=C(\O)SC  64
CC(=O)OCSC(C)=O>>C=C(O)OCSC(C)=O  105
CS(=O)(=O)CC(=O)SCCl>>C=S(=O)(O)CC(=O)SCCl  186
CCCC(=O)SCCl>>CC/C=C(\O)SCCl  74